Calculated reactions (electronic energies, gas phase; ±3 kJ/mol)

reactant: C=C(CC)C(O)(S)CC
product: C=C(CC)C(=S)CC.O
barrier: 162 kJ/mol

reactant: C=C(CC)C(O)(S)CC
product: C=C(CC)C(=O)CC.S
barrier: 170 kJ/mol

reactant: C=C(CC)C(O)(S)CC
product: CC[C@]1(C)S[C@@]1(O)CC
barrier: 207 kJ/mol

reactant: C=C(CC)C(O)(S)CC
product: C=C.CC/C(C)=C(/O)S
barrier: 248 kJ/mol

reactant: C=C(CC)C(O)(S)CC
product: C=C(CC)/C(S)=C\C.O
barrier: 296 kJ/mol

reactant: C=C(CC)C(O)(S)CC
product: C=CCC.CCC(=O)S
barrier: 351 kJ/mol